CC(=O)CC(C)Br with 5 partners: lowest computed barriers found (gas phase, no zero-point energy; relative to separate molecules; from a machine-learned potential, ±0.6 kcal/mol)

| partner | products | barrier (kcal/mol) | reaction energy (kcal/mol) |
|---|---|---|---|
| methanethiol | CS[C@@](C)(O)C[C@@H](C)Br | 40 | -11 |
| vinyl alcohol | C=C(C[C@@H](C)Br)O[C@H](C)O | 37 | -11 |
| pyrrole | C[C@@H](Br)C[C@](C)(O)n1cccc1 | 51 | -8 |
| phosphaethene | CPO/C(C)=C\C(C)Br | 23 | -25 |
| hydrogen chloride | C[C@@H](Br)C[C@](C)(O)Cl | 25 | -9 |